Loss of ammonia: 12 computed examples (gas phase, electronic energies; products apart; closed-shell steps only; from a machine-learned potential, ±3 kJ/mol)

barrier, reaction energy in kJ/mol
C=C1COCC(N)(O)N1CC | C=C1COCC(=O)N1CC.N | 152 | -23
NC1(F)CCCOS1 | FC1=CCCOS1.N | 332 | +107
CC(C)=C(C)/C=N/N | CC(C)=C(C)C#N.N | 251 | -89
NC1(N)CCCCC1O | N.NC1=CCCCC1O | 326 | +72
CC[SiH2]C(PON)N(C)N | CC[SiH2]P(/C=N/C)ON.N | 233 | -70
C[C@H](N)[C@H](C)CS | C=CC(C)CS.N | 298 | +64
C=C(N)CNC(C)(N)F | C=C(N)CNC(=C)F.N | 320 | +107
CC[C@](C)(N)[C@](N)(O)S | CCC(C)(N)C(=O)S.N | 151 | 0
N[C@](O)(F)[C@H]1CO1 | N.O=C(F)C1CO1 | 157 | +32
C/C=C(\N=O)C(C)ON | C/C=C(\N=O)C(C)=O.N | 300 | -143
CC[SiH2]C(PON)N(C)N | CC[SiH2]/C(=N\C)PON.N | 229 | -49
C/C=C(\C)C(C)(N)C#N | C=C/C(C)=C(/C)C#N.N | 341 | +42